Computed reactions, easiest found (gas phase, no zero-point energy; products apart; closed-shell steps only; from a machine-learned potential)

C/C=N\OCN=N
* C=NNC(C)N=O, Ea = 48.3 ± 0.5 kcal/mol, ΔE = 6.8 ± 0.5 kcal/mol
* C=CN1NNCO1, Ea = 50.5 ± 0.6 kcal/mol, ΔE = 14.5 ± 0.5 kcal/mol
* C=O.CC=N.N#N, Ea = 55.9 ± 2.1 kcal/mol, ΔE = -65.5 ± 0.5 kcal/mol
* C/C=N\O/C=N/N, Ea = 63.4 ± 0.5 kcal/mol, ΔE = -4.2 ± 0.5 kcal/mol
* CCN1NN=CO1, Ea = 76.9 ± 0.5 kcal/mol, ΔE = -1.7 ± 0.5 kcal/mol


COC(=O)C=C=CCC=O
* COC1=CC2=CCC(O2)O1, Ea = 49.5 ± 0.4 kcal/mol, ΔE = 37.8 ± 0.5 kcal/mol
* CO/C(O)=C/C#CCC=O, Ea = 52.4 ± 0.6 kcal/mol, ΔE = 17.3 ± 0.4 kcal/mol
* COc1ccc(CC=O)o1, Ea = 62.1 ± 0.4 kcal/mol, ΔE = -10.1 ± 0.5 kcal/mol
* COC(=O)/C=C\C=C\C=O, Ea = 65.3 ± 0.4 kcal/mol, ΔE = -19.0 ± 0.4 kcal/mol
* COC(=O)Cc1ccco1, Ea = 78.5 ± 0.4 kcal/mol, ΔE = -31.9 ± 0.4 kcal/mol


CC1=C(O)CC1SN
* C=C(O)/C(C)=C/SN, Ea = 30.5 ± 0.6 kcal/mol, ΔE = -8.2 ± 0.6 kcal/mol
* CC1=CCC1O.N=S, Ea = 50.8 ± 0.6 kcal/mol, ΔE = 45.8 ± 0.6 kcal/mol
* CC1=CCC1=O.NS, Ea = 61.4 ± 0.6 kcal/mol, ΔE = 13.2 ± 0.6 kcal/mol
* C[C@H]1C(=O)C[C@H]1SN, Ea = 66.5 ± 0.6 kcal/mol, ΔE = -11.0 ± 0.6 kcal/mol
* CC(=C=O)C(C)SN, Ea = 74.6 ± 0.6 kcal/mol, ΔE = -10.3 ± 0.6 kcal/mol


C=C(C)C=C=C(C)OC
* C=C(C)CC#CC.C=O, Ea = 55.8 ± 0.4 kcal/mol, ΔE = 16.2 ± 0.4 kcal/mol
* C=C(C)/C=C\C(=C)OC, Ea = 66.5 ± 0.4 kcal/mol, ΔE = -7.5 ± 0.4 kcal/mol
* COC1(C)C=CC(C)=C1, Ea = 108.8 ± 0.4 kcal/mol, ΔE = -23.4 ± 0.4 kcal/mol
* C=C1C=CC(C)(OC)C1, Ea = 111.9 ± 0.4 kcal/mol, ΔE = -23.7 ± 0.4 kcal/mol


C=C(C)NC(C)C
* C=CC.CC(C)=N, Ea = 57.8 ± 0.5 kcal/mol, ΔE = 16.8 ± 0.5 kcal/mol
* CC(C)=NC(C)C, Ea = 60.8 ± 0.5 kcal/mol, ΔE = -3.3 ± 0.5 kcal/mol
* [CH-]=C(C)[NH2+]C(C)C, Ea = 75.1 ± 0.5 kcal/mol, ΔE = 67.3 ± 0.5 kcal/mol
* C=C([CH2-])[NH2+]C(C)C, Ea = 75.3 ± 0.5 kcal/mol, ΔE = 58.8 ± 0.5 kcal/mol
* C=C(C)N.C=CC, Ea = 79.1 ± 0.5 kcal/mol, ΔE = 20.6 ± 0.5 kcal/mol


CC#COC(C)(N)N
* CC(=N)N.CC=C=O, Ea = 7.5 ± 0.6 kcal/mol, ΔE = -17.9 ± 0.6 kcal/mol
* CC#CO.CC(=N)N, Ea = 18.5 ± 0.6 kcal/mol, ΔE = 11.1 ± 0.6 kcal/mol


COC(=O)CC=C=CS
* COC(=O)C/C=C\C=S, Ea = 47.8 ± 0.6 kcal/mol, ΔE = -16.2 ± 0.6 kcal/mol
* CO[C@]1(O)C[C@H]1C#CS, Ea = 56.1 ± 0.6 kcal/mol, ΔE = 35.4 ± 0.6 kcal/mol
* COC(=O)/C=C\C=C/S, Ea = 67.2 ± 0.6 kcal/mol, ΔE = -17.8 ± 0.6 kcal/mol
* CO.O=C=CC=C=CS, Ea = 74.7 ± 0.6 kcal/mol, ΔE = 40.0 ± 0.6 kcal/mol
* C#CC=S.COC(C)=O, Ea = 76.6 ± 2.1 kcal/mol, ΔE = 23.1 ± 0.6 kcal/mol
* CO/C([O-])=C/C=C1\C[SH+]1, Ea = 79.6 ± 2.1 kcal/mol, ΔE = 37.4 ± 0.6 kcal/mol


C=CC=C=CCC(F)F
* C/C=C\C#CCC(F)F, Ea = 49.9 ± 0.6 kcal/mol, ΔE = -1.8 ± 0.6 kcal/mol
* C/C=C\C1=CC1C(F)F, Ea = 65.4 ± 0.7 kcal/mol, ΔE = 16.5 ± 0.6 kcal/mol
* C=CC=C=C/C=C/F.F, Ea = 68.2 ± 0.6 kcal/mol, ΔE = 19.2 ± 0.6 kcal/mol
* C=C/C=C\C=C\C(F)F, Ea = 72.0 ± 0.6 kcal/mol, ΔE = -13.4 ± 0.6 kcal/mol